Lowest calculated barriers found (gas phase, no zero-point energy; closed-shell steps only; from a machine-learned potential, ±0.6 kcal/mol)

**N#CC1(C(F)F)CO1**
* N#CC(CO)=C(F)F, Ea = 76.2 kcal/mol, ΔE = -11.6 kcal/mol